Computed reactant, transition state and product (electronic energies, gas phase; ±0.5 kcal/mol)

CC1NC1(C)C → C=C(C)C(C)N

Start (Å)
C -0.603 1.858 -0.882
C -0.088 0.452 -0.969
N -1.063 -0.634 -0.733
C 0.072 -0.457 0.190
C -0.299 -0.024 1.582
C 1.177 -1.479 0.134
H 0.206 2.557 -0.665
H -1.059 2.149 -1.828
H -1.361 1.950 -0.109
H 0.618 0.283 -1.775
H -0.871 -1.406 -1.361
H -0.564 -0.893 2.184
H 0.542 0.478 2.064
H -1.152 0.648 1.576
H 2.076 -1.104 0.624
H 1.430 -1.727 -0.897
H 0.876 -2.395 0.645

Saddle point (Å), 67.6 kcal/mol above the start
C -0.238 1.855 -0.781
C -0.070 0.348 -0.825
N -1.291 -0.477 -0.757
C 0.383 -0.380 0.390
C -0.385 -0.045 1.527
C 1.264 -1.572 0.295
H 0.720 2.358 -0.643
H -0.671 2.193 -1.723
H -0.914 2.153 0.017
H 0.532 0.063 -1.693
H -1.664 -0.672 -1.690
H -0.341 -0.703 2.386
H -0.511 1.005 1.760
H -1.391 -0.267 0.670
H 2.270 -1.292 0.621
H 1.324 -1.944 -0.725
H 0.919 -2.368 0.952

Product (Å), -6.8 kcal/mol from the start
C -0.401 1.763 -0.578
C -0.028 0.295 -0.719
N -1.091 -0.520 -1.325
C 0.385 -0.375 0.572
C 0.212 0.188 1.771
C 1.006 -1.732 0.417
H 0.408 2.344 -0.136
H -0.624 2.181 -1.560
H -1.291 1.882 0.043
H 0.827 0.225 -1.399
H -1.353 -0.134 -2.224
H 0.509 -0.332 2.671
H -0.221 1.169 1.889
H -1.916 -0.475 -0.738
H 1.948 -1.655 -0.132
H 0.353 -2.385 -0.158
H 1.209 -2.186 1.385

Changing bonds at start, saddle and product (Å; atoms numbered as listed): N3-C4 1.47, 2.03, 2.41; C5-H14 1.09, 1.34, 3.36; N3-H14 2.64, 1.45, 1.01


C=C1N[C@@H]1[C@@H](C)CO → C=[C-]/[NH+]=C/C(C)CO (ring opening)

Start (Å)
C 2.593 -0.023 1.489
C 1.606 -0.675 0.896
N 1.321 -1.798 0.104
C 0.236 -0.814 0.460
C -0.309 0.107 -0.604
C -1.321 -0.615 -1.486
C -0.904 1.352 0.033
O -2.008 0.953 0.837
H 3.613 -0.371 1.411
H 2.388 0.862 2.069
H 1.634 -1.685 -0.856
H -0.500 -1.236 1.132
H 0.537 0.444 -1.213
H -2.171 -0.943 -0.892
H -1.690 0.044 -2.272
H -0.871 -1.488 -1.955
H -1.230 2.041 -0.752
H -0.143 1.849 0.640
H -2.371 1.730 1.262

Saddle point (Å), 49.8 kcal/mol above the start
C 3.089 -0.380 1.874
C 1.896 -0.740 1.425
N 1.338 -1.204 0.323
C 0.105 -0.581 0.397
C -0.453 0.194 -0.752
C -1.383 -0.676 -1.607
C -1.182 1.432 -0.248
O -2.276 1.005 0.553
H 3.951 -0.355 1.213
H 3.231 -0.079 2.900
H 1.731 -1.741 -0.444
H -0.519 -0.840 1.235
H 0.377 0.548 -1.369
H -2.227 -1.018 -1.014
H -1.765 -0.107 -2.455
H -0.856 -1.548 -1.993
H -1.539 2.015 -1.103
H -0.493 2.046 0.334
H -2.612 1.761 1.035

Product (Å), +30.0 kcal/mol from the start
C 2.544 -0.927 2.459
C 2.064 -1.557 1.390
N 1.471 -0.848 0.366
C 0.315 -0.212 0.357
C -0.350 0.169 -0.924
C -1.400 -0.867 -1.339
C -0.972 1.553 -0.803
O -1.972 1.492 0.205
H 2.574 0.162 2.512
H 2.936 -1.478 3.301
H 1.917 -0.961 -0.536
H -0.216 -0.155 1.294
H 0.412 0.235 -1.708
H -2.173 -0.942 -0.580
H -1.869 -0.579 -2.281
H -0.942 -1.847 -1.467
H -1.411 1.839 -1.763
H -0.202 2.281 -0.537
H -2.312 2.375 0.352

Bond lengths, start to saddle to product (Å; atoms in order): C2-C4 1.44, 2.07, 2.44